Computed reactions and their energies (gas phase, no zero-point energy; products apart)

reaction, reaction energy (kJ/mol)
O=C(F)CC1CCO1>>O=C(F)/C=C/CCO  -38 ± 2
O=C(F)CC1CCO1>>C=CCCOC(=O)F  -47 ± 2
O=C(F)CC1CCO1>>F.O=C=CC1CCO1  +131 ± 2
O=C(F)CC1CCO1>>C=CCC(=O)F.C=O  +53 ± 2
O=C(F)CC1CCO1>>C=C.O=CCC(=O)F  +41 ± 2
O=C(F)CC1CCO1>>O/C(F)=C/C1CCO1  +101 ± 2
O=C(F)CC1CCO1>>O=C(F)C/C=C/CO  -31 ± 2
C=C(F)C(C)N1CN1>>C/C=C(/C)F.C1N=N1  +40 ± 2
C=C(F)C(C)N1CN1>>C/C=C(/C)F.C1=NN1  +126 ± 2
C=C(F)C(C)N1CN1>>C=C(F)/C(C)=N/CN  -135 ± 2
C=C(F)C(C)N1CN1>>C[C@H]1N2CN2[C@@]1(C)F  -11 ± 2
C/C(C=N)=N/S>>C/C(=C/N)N=S  +18 ± 9
C/C(C=N)=N/S>>C#N.C/C=N/S  +49 ± 2